[1,3] shift of a group, calculated barrier (gas phase, no zero-point energy; closed-shell steps only)

barrier in kJ/mol
O=[N+]([O-])CS | O=NC[SH]=O | 384 ± 9
C/C=C(\F)P1CO1 | CC1COP=C1F | 210 ± 9
O=C=C(F)[C@]1(F)C[C@H]1O | O=C1CC(O)C(F)=C1F | 145 ± 3
O=C1SC2CCCCC1=C2F | O=C1SC=C(F)C12CCCC2 | 201 ± 9
C=C=C(F)SSS/N=C(/C)Cl | C/C(Cl)=N/SSSC#CCF | 280 ± 3
C=C1COC(N)N1O | NC1N=C(CO)CO1 | 201 ± 9